Calculated barriers (gas phase, no zero-point energy; relative to separate molecules; closed-shell steps only; machine-learned potential)

**C#COC(C)=O.Cc1cc(F)n(C)n1**
1. C=C1C=C(F)N(C)N1C(=C)OC(C)=O; barrier 42.1 ± 1.0 kcal/mol


**C=CCC(NC)C(N)=S**
1. C=CCC(NC)C(=N)S; barrier 41.0 ± 0.6 kcal/mol
2. C=CCS/C(N)=C\NC; barrier 41.7 ± 0.6 kcal/mol
3. C/N=C/C(N)=S.C=CC; barrier 49.4 ± 0.6 kcal/mol
4. CN[C@H]1C[C@H](C)SC1=N; barrier 54.6 ± 0.6 kcal/mol
5. C=C=C.CN/C=C(/N)S; barrier 74.9 ± 0.7 kcal/mol
6. C=CC[CH-][NH2+]C.N=C=S; barrier 78.9 ± 0.6 kcal/mol


**CC12C=C(C(=O)Br)C(=N)N1C2**
1. C=[N+]1C(=N)/C(=C(\[O-])Br)C=C1C; barrier 39.1 ± 2.1 kcal/mol
2. CC1(C=C=C(O)Br)CN1C#N; barrier 58.9 ± 0.8 kcal/mol
3. CC1=CC(C(=O)Br)C(=N)N=C1; barrier 65.5 ± 0.8 kcal/mol
4. C=C1C=C(C(=O)Br)C(N)=NC1; barrier 69.1 ± 0.8 kcal/mol


**BCC(F)C#C**
1. BF.C#CC=C; barrier 14.7 ± 0.4 kcal/mol
2. C=C1BCC1F; barrier 33.6 ± 0.4 kcal/mol
3. B/C=C/C#C.F; barrier 50.6 ± 0.4 kcal/mol
4. FC1C=CBC1; barrier 53.0 ± 0.4 kcal/mol


**CC1=C(O)N(S)[C@H](C)[C@H]1C**
1. C[C@H]1[C@H](C)C(=O)N(S)[C@@H]1C; barrier 59.8 ± 0.7 kcal/mol
2. C=C[C@@H](C)[C@@H](C)/C(O)=N/S; barrier 74.2 ± 0.7 kcal/mol
3. C=CC(C)/C(C)=C(/O)NS; barrier 79.5 ± 0.7 kcal/mol
4. C[C@@H]1[C@@H](C)[C@@]2(C)SN1[C-]2[OH2+]; barrier 93.1 ± 0.8 kcal/mol


**CC1(O)CNCCN1C=N**
1. C#N.CC1(O)CNCCN1; barrier 65.0 ± 0.7 kcal/mol
2. C[C@]1(O)CN2CCN1[C@H]2N; barrier 66.7 ± 0.8 kcal/mol
3. CNCCN(C=N)C(C)=O; barrier 84.0 ± 0.7 kcal/mol
4. C=NCC(C)(O)N(C)C=N; barrier 117.1 ± 0.8 kcal/mol


**C=CC(Br)(CCl)ON**
1. Br.C=C/C(=C\Cl)ON; barrier 35.6 ± 0.6 kcal/mol
2. C/C=C(\Br)CCl.N=O; barrier 46.5 ± 0.6 kcal/mol
3. Br.C=C=C(CCl)ON; barrier 51.6 ± 0.6 kcal/mol
4. NO[C@]1(CCl)C[C@@H]1Br; barrier 51.8 ± 0.6 kcal/mol


**CCC(CC)=C(Cl)CSC**
1. C=C(Cl)C(CC)CC.C=S; barrier 45.0 ± 0.7 kcal/mol
2. CCC(=C=CSC)CC.Cl; barrier 64.5 ± 0.7 kcal/mol
3. C.C=C(CC)/C(Cl)=C\SC; barrier 80.8 ± 2.1 kcal/mol


**CC[C@H](N)[C@](C)(N)O**
1. CCC(N)C(C)=O.N; barrier 39.0 ± 0.6 kcal/mol
2. CCC(N)C(C)=N.O; barrier 54.4 ± 0.6 kcal/mol
3. [CH2-][C@@]([NH3+])(O)[C@@H](N)CC; barrier 71.8 ± 0.6 kcal/mol
4. CC(N)=O.CCCN; barrier 82.3 ± 0.6 kcal/mol


**CC1(Br)C=CCN1CCS**
1. Br.CC1=CC2CN1CCS2; barrier 34.6 ± 0.7 kcal/mol
2. C[C@]12SCCN1CC[C@@H]2Br; barrier 43.8 ± 0.8 kcal/mol
3. C=CC(Br)/C(C)=N/CCS; barrier 52.1 ± 0.7 kcal/mol
4. C.SCCn1cccc1Br; barrier 76.6 ± 0.7 kcal/mol
5. C=CN1CC=CC1(C)Br.S; barrier 78.3 ± 0.7 kcal/mol
6. C=S.CN1CC=CC1(C)Br; barrier 84.6 ± 0.7 kcal/mol


**C=C1OCC(C)(C)C1C**
1. C=C(C)CO/C(C)=C/C; barrier 69.5 ± 0.4 kcal/mol
2. C#CC(C)C(C)(C)CO; barrier 86.6 ± 0.4 kcal/mol
3. C=C=C(C)C(C)(C)CO; barrier 90.3 ± 0.4 kcal/mol
4. C=CC(=C)OCC(C)C; barrier 107.6 ± 0.4 kcal/mol
5. C=CC(C)C(C)(C)C=O; barrier 110.0 ± 0.4 kcal/mol


**CC(=S)C(N)=S.CNc1n[nH]c(=O)o1**
1. CNC1=NNC(O)(SC(=N)C(C)=S)O1; barrier 25.2 ± 1.0 kcal/mol